Calculated reactions, lowest barriers found (gas phase, no zero-point energy; machine-learned potential, ±3 kJ/mol)

CCCN([SiH2]S)SN=C=N

| product | reaction energy (kJ/mol) | barrier (kJ/mol) |
|---|---|---|
| CCCN1[SiH](S)[S+]1/N=C/[NH-] | 91 | 156 |
| CCCN[SiH](S)SN=C=N | -106 | 319 |